Computed reactions, easiest found (gas phase, electronic energies; closed-shell steps only; machine-learned potential, ±0.2 kcal/mol)

reactant: CC(C)=C=O
product: C=C(C)C=O
barrier: 70.9 kcal/mol
reaction energy: -4.3 kcal/mol

reactant: CC(C)=C=O
product: CC1CC1=O
barrier: 74.6 kcal/mol
reaction energy: 19.4 kcal/mol

reactant: CC(C)=C=O
product: CC#COC
barrier: 94.8 kcal/mol
reaction energy: 39.6 kcal/mol

reactant: CC(C)=C=O
product: CC1=C(O)C1
barrier: 95.8 kcal/mol
reaction energy: 39.2 kcal/mol